Calculated relative energies of isomers, kcal/mol (gas phase, no zero-point energy; best shapes found; from a machine-learned potential, ±0.7 kcal/mol)

isomer,energy
C/N=C(/CCO)NOC=O,0
C/N=C1\NO[C@H](O)[C@H]1CO,1
C/N=C(\NO)C(C=O)CO,8
CNC1=C(CO)C(O)ON1,9
CN[C@]12NO[C@H](O)[C@H]1CO2,11